Computed reactions, easiest found (gas phase, electronic energies; reactants and products apart; closed-shell steps only; machine-learned potential)

Cl.O/C=C/S
- OC(Cl)CS: activation energy 27.3 ± 0.4 kcal/mol; ΔE -21.4 ± 0.3 kcal/mol
- OCC(S)Cl: activation energy 36.1 ± 0.4 kcal/mol; ΔE -15.1 ± 0.3 kcal/mol

C=C[C@H]1CC[C@@H](C)CN1C
- C=[C-]C1CCC(C)C[NH+]1C: activation energy 69.3 ± 0.7 kcal/mol; ΔE 62.8 ± 0.7 kcal/mol

Cl[C@H]1N[C@H]2CN12.N=N[C@@H]1C[C@@H]1F
- Cl.F[C@H]1C[C@H]1/N=N/C[C@H]1N=CN1: activation energy 43.2 ± 0.9 kcal/mol; ΔE -25.4 ± 0.8 kcal/mol

C=NC(C)(Cl)OC
- C=NC(=C)OC.Cl: activation energy 28.1 ± 0.5 kcal/mol; ΔE 18.9 ± 0.5 kcal/mol
- CO/C(C)=N/CCl: activation energy 30.4 ± 0.5 kcal/mol; ΔE -9.0 ± 0.5 kcal/mol
- C/N=C(/C)Cl.C=O: activation energy 45.6 ± 0.5 kcal/mol; ΔE 8.9 ± 0.5 kcal/mol
- C/N=C(\C)Cl.C=O: activation energy 52.6 ± 0.5 kcal/mol; ΔE 14.8 ± 0.5 kcal/mol
- C=NC(CCl)OC: activation energy 64.5 ± 0.5 kcal/mol; ΔE 6.8 ± 0.5 kcal/mol
- C=NC(C)=O.CCl: activation energy 65.2 ± 0.5 kcal/mol; ΔE 0.9 ± 0.5 kcal/mol
- C=NC(=C)Cl.CO: activation energy 72.5 ± 0.5 kcal/mol; ΔE 22.8 ± 0.5 kcal/mol

CC1(C)CCCC1(O)O
- CC1(C)CCCC1=O.O: activation energy 44.0 ± 0.4 kcal/mol; ΔE 5.5 ± 0.4 kcal/mol
- CC1(C)CCC=C1O.O: activation energy 64.3 ± 0.4 kcal/mol; ΔE 17.1 ± 0.4 kcal/mol
- CCCC(C)(C)C(=O)O: activation energy 74.2 ± 0.4 kcal/mol; ΔE -9.1 ± 0.4 kcal/mol
- C[C@@]1(O)CCC[C@]1(C)O: activation energy 98.9 ± 0.4 kcal/mol; ΔE 4.0 ± 0.4 kcal/mol

CC1=C=C[C@H](C)C[C@H]1C
- C#C[C@H](C)[C@H](C)CC=C: activation energy 49.4 ± 0.4 kcal/mol; ΔE -2.8 ± 0.4 kcal/mol
- CC1=C2C[C@@]2(C)C[C@H]1C: activation energy 54.2 ± 0.4 kcal/mol; ΔE 6.5 ± 0.4 kcal/mol
- CC#CCC(C)/C=C/C: activation energy 56.8 ± 0.4 kcal/mol; ΔE -8.2 ± 0.4 kcal/mol
- CC1=C[C@H]2C[C@@H]1C[C@H]2C: activation energy 83.6 ± 0.4 kcal/mol; ΔE -42.5 ± 0.4 kcal/mol
- C[C@@H]1C[C@@H]2C=C[C@@]1(C)C2: activation energy 83.6 ± 0.4 kcal/mol; ΔE -41.5 ± 0.4 kcal/mol